Lowest calculated barriers found (gas phase, no zero-point energy; relative to separate molecules; products apart, ions in contact; closed-shell steps only; machine-learned potential)

Reactions of C[C@H](Br)[C@](C)(Cl)C=N

| product | barrier (kcal/mol) | reaction energy (kcal/mol) |
|---|---|---|
| C=C(C=N)C(C)Br.Cl | 55.9 ± 0.6 | 16.8 ± 0.6 |
| C/C(Br)=C(\C)C=N.Cl | 56.3 ± 0.6 | 15.6 ± 0.6 |
| C/C(Cl)=C\N.C=CBr | 59.2 ± 0.6 | 31.2 ± 0.6 |
| CC(=C=N)C(C)Br.Cl | 69.2 ± 0.6 | 22.9 ± 0.6 |
| C[C@H](Cl)[C@H](C)Br.[C-]#[NH+] | 81.8 ± 0.6 | 23.3 ± 0.6 |
| C#N.C[C@H](Cl)[C@H](C)Br | 99.4 ± 0.6 | 8.1 ± 0.6 |

Reactions of C/C=C(\Cl)SC.ClCC1(Cl)CO1

| product | barrier (kcal/mol) | reaction energy (kcal/mol) |
|---|---|---|
| C/[S+]=C(\Cl)[C@H](C)[C@@](Cl)(C[O-])CCl | 66.5 ± 2.2 | 34.7 ± 2.2 |

Reactions of NOC=C=O.NOCSCF

| product | barrier (kcal/mol) | reaction energy (kcal/mol) |
|---|---|---|
| NO/C=C(\O)NOCSCF | 57.4 ± 0.8 | -25.1 ± 0.8 |

Reactions of C=C(N)[C@H](C)[C@H](C)CC#N

| product | barrier (kcal/mol) | reaction energy (kcal/mol) |
|---|---|---|
| C/C=C(\C)N.C=CCC#N | 60.3 ± 0.7 | 27.1 ± 0.7 |
| CC(=N)[C@H](C)[C@H](C)CC#N | 64.6 ± 0.7 | -3.9 ± 0.7 |
| C[C@H]1[C@@H](N)CN=C=C[C@H]1C | 76.4 ± 0.7 | 35.8 ± 0.7 |
| CC1=C(N)CC(=N)CC1C | 89.8 ± 0.7 | -3.9 ± 0.7 |
| C=C(N)[C@H](C)[C@H](C)C=C=N | 95.3 ± 0.7 | 28.0 ± 0.7 |

Reactions of C=C=C1OC[SiH2]CO[SiH2]1

| product | barrier (kcal/mol) | reaction energy (kcal/mol) |
|---|---|---|
| CC#C[SiH2]OC[SiH2]C=O | 48.3 ± 0.7 | -7.4 ± 0.6 |
| C=C[C@]12OC[Si@H]1CO[SiH2]2 | 48.6 ± 0.6 | -14.7 ± 0.6 |
| C1CC2=C(OC[SiH2]2)[SiH2]O1 | 50.2 ± 2.1 | -41.7 ± 0.6 |
| C=C1[C@H]2OC[Si@H]1CO[SiH2]2 | 55.7 ± 0.6 | 29.0 ± 0.6 |
| C=C=C1O[SiH](C)CO[SiH2]1 | 57.0 ± 0.7 | -48.1 ± 0.6 |
| C=C=C1OC[SiH](C)O[SiH2]1 | 58.2 ± 0.7 | -54.3 ± 0.6 |
| C=CC(=O)[SiH2]OC[SiH]=C | 58.5 ± 0.6 | 6.7 ± 0.6 |
| C=C=C[SiH2]OC[SiH2]C=O | 68.9 ± 0.6 | -0.7 ± 0.6 |

Reactions of C/C(Br)=C/C(C)(C)C=O

| product | barrier (kcal/mol) | reaction energy (kcal/mol) |
|---|---|---|
| Br.C=C=CC(C)(C)C=O | 65.6 ± 0.6 | 31.8 ± 0.7 |
| C=C(Br)[C@H]1[C@H](O)C1(C)C | 66.7 ± 0.6 | 17.4 ± 0.6 |
| C/C(=C/C(C)Br)CC=O | 80.0 ± 2.1 | -1.3 ± 0.6 |
| C=O.CC(C)=C=C(C)Br | 87.2 ± 0.6 | 40.0 ± 0.6 |

Reactions of CC1([SiH3])NCC=C=C1N

| product | barrier (kcal/mol) | reaction energy (kcal/mol) |
|---|---|---|
| CC1([SiH3])NCC=CC1=N | 28.7 ± 0.6 | -39.9 ± 0.6 |
| C#C/C(N)=C(/C)[SiH3].C=N | 35.6 ± 0.7 | 10.9 ± 0.6 |
| CC1=[NH+]CC=CC1(N)[SiH2-] | 42.9 ± 0.6 | -11.6 ± 0.6 |
| C#C[C@H](N)[C@](C)([SiH3])N=C | 60.0 ± 0.6 | 1.7 ± 0.6 |
| C=C([SiH3])C(N)=C=CCN | 63.3 ± 0.7 | -11.4 ± 0.7 |
| C[C@]1([SiH3])N2CC=C[C@]21N | 75.0 ± 0.6 | -22.8 ± 0.6 |

Reactions of NC(=S)C1=CS1

| product | barrier (kcal/mol) | reaction energy (kcal/mol) |
|---|---|---|
| [NH2+]=C1SC=C1[S-] | 19.7 ± 2.0 | -1.5 ± 0.4 |
| NC1=C(C=S)S1 | 21.8 ± 0.5 | 2.8 ± 0.4 |
| NC1=C=CSS1 | 30.1 ± 2.1 | -9.1 ± 0.4 |
| N=C(S)C1=CS1 | 43.8 ± 0.4 | 12.3 ± 0.4 |
| NC(=S)C=C=S | 46.2 ± 0.5 | -29.8 ± 0.4 |

Reactions of CC(Br)C1C=C1.N=C(N)CF

| product | barrier (kcal/mol) | reaction energy (kcal/mol) |
|---|---|---|
| C[C@H](Br)C1=C[C@@H]1C(N)(N)CF | 39.8 ± 0.8 | -14.5 ± 0.8 |

Reactions of C=C([C@H](N)Br)[C@H](O)CO

| product | barrier (kcal/mol) | reaction energy (kcal/mol) |
|---|---|---|
| C=C(C=[NH2+])C(O)CO.[Br-] | 26.1 ± 0.6 | 15.5 ± 0.6 |
| C=C=C[NH3+].O=CCO.[Br-] | 62.9 ± 0.6 | 26.2 ± 0.7 |
| C[C@]1([C@H](O)CO)N[C@@H]1Br | 71.0 ± 0.6 | 13.6 ± 0.7 |
| C=C(/C=C/O)C(N)Br.O | 73.4 ± 0.6 | 8.6 ± 0.6 |
| C=C(O)C(=C)C(N)Br.O | 74.7 ± 0.7 | 10.2 ± 0.6 |
| C[C@]1([C@H](N)Br)OC[C@H]1O | 75.6 ± 0.6 | 4.6 ± 0.6 |
| C=C(C(=O)CO)C(N)Br.[H][H] | 83.4 ± 0.7 | 20.1 ± 0.6 |
| C=CC(N)Br.O=CCO | 89.8 ± 0.7 | 15.9 ± 0.6 |
| C=C(CO)C(N)Br.C=O | 108.6 ± 0.6 | 22.5 ± 0.6 |

Reactions of NC1=COC1O

| product | barrier (kcal/mol) | reaction energy (kcal/mol) |
|---|---|---|
| N/C(C=O)=C\O | 15.2 ± 0.4 | -31.9 ± 0.4 |
| N/C(C=O)=C/O | 40.9 ± 0.4 | -24.3 ± 0.4 |
| C#CN.O=CO | 52.8 ± 0.4 | 0.3 ± 0.4 |
| N[C@]12CO[C@H]1O2 | 62.1 ± 0.4 | 11.8 ± 0.4 |

Reactions of CC1(SO)CSC=C1C=S

| product | barrier (kcal/mol) | reaction energy (kcal/mol) |
|---|---|---|
| CC12CSCC1(C=S)S2=O | 31.1 ± 0.7 | 7.1 ± 0.7 |
| CCC1(SO)SC=C1C=S | 65.8 ± 0.7 | 18.7 ± 0.7 |
| C[C@]1(SO)CS[C][C@H]1C=S | 71.7 ± 0.7 | 51.9 ± 0.7 |
| OSCC1=C(C=S)CSC1 | 76.6 ± 2.1 | 3.3 ± 0.7 |